Calculated reactions, lowest barriers found (gas phase, no zero-point energy; reactants and products apart; from a machine-learned potential)

reaction, barrier, reaction energy (kcal/mol)
C=C[C@H]1C[C@H]2O[C@@H]12>>C=CC1[CH-][O+]=CC1  46.2 ± 2.0  +19.4 ± 0.3
C=C[C@H]1C[C@H]2O[C@@H]12>>C=C[C@H]1C[C@@H]1C=O  48.8 ± 0.3  -25.3 ± 0.3
C=C[C@H]1C[C@H]2O[C@@H]12>>C=CC1C[C]OC1  61.9 ± 0.3  +11.2 ± 0.3
C=C[C@H]1C[C@H]2O[C@@H]12>>C=C[C@H]1C=C[C@H]1O  66.3 ± 0.3  -9.8 ± 0.3
C=C(N)CC(C)(CC)CS>>CC[C@]1(C)CS[C@](C)(N)C1  32.0 ± 0.7  -17.4 ± 0.7
C=C(N)CC(C)(CC)CS>>CC[C@]1(C)CSC[C@@H](N)C1  75.7 ± 0.7  -16.4 ± 0.7
C=C(N)CC(C)(CC)CS>>[CH-]=C([NH3+])CC(C)(CC)CS  76.4 ± 0.7  +71.7 ± 0.7
C=C(N)CC(C)(CC)CS>>C=C(N)CC(C)CC.C=S  77.0 ± 0.7  +26.4 ± 0.7
C=C(N)CC(C)(CC)CS>>C[C@H]1C[C-]([NH3+])C[C@]1(C)CS  94.0 ± 0.7  +51.7 ± 0.7
C=C(N)CC(C)(CC)CS>>CC[C@]1(C)C[C@@H](N)C[C@H]1S  112.2 ± 0.8  -11.3 ± 0.7
CSC12C=C1C2.O=C1[C@H]2S[C@@]12F>>CSC1=C[C@@H]([C@]23S[C@@]2(F)C3=O)C1  8.2 ± 1.0  -74.1 ± 0.9
CSC12C=C1C2.O=C1[C@H]2S[C@@]12F>>CS[C@@]12C=C1[C@@H]2[C@@]1(O)[C@H]2S[C@]21F  14.7 ± 0.8  -23.1 ± 0.8
C[C@H](/N=C/N)N(CO)[C@H](O)F>>C/C=N/C(N)F.O/C=N\CO  40.2 ± 0.8  +18.3 ± 0.8
C[C@H](/N=C/N)N(CO)[C@H](O)F>>CC(/N=C/N)NCO.O=CF  41.9 ± 0.8  +7.0 ± 0.8
C[C@H](/N=C/N)N(CO)[C@H](O)F>>C=O.C[C@H](/N=C/N)N[C@H](O)F  47.3 ± 0.8  +15.4 ± 0.8
C[C@H](/N=C/N)N(CO)[C@H](O)F>>C/C=N/CN.O/C=N/C(O)F  55.0 ± 0.8  +18.0 ± 0.8
C[C@H](/N=C/N)N(CO)[C@H](O)F>>C/C=N/CN.OC/N=C(/O)F  67.5 ± 0.8  +25.2 ± 0.8
C[C@H](/N=C/N)N(CO)[C@H](O)F>>C/C=N/C(N)O.C=NC(O)F  76.2 ± 0.8  +23.2 ± 0.8